Easiest reactions found, calculated (gas phase, no zero-point energy; reactants and products apart; closed-shell steps only)

C=NC/N=C/[SiH2]O
1. C=NC.N#C[SiH2]O; barrier 32.7 ± 0.5 kcal/mol; ΔE -9.1 ± 0.5 kcal/mol
2. C#N.C=NC[SiH2]O; barrier 39.5 ± 0.5 kcal/mol; ΔE 1.0 ± 0.5 kcal/mol  (loss of hydrogen cyanide)
3. C=NCN/C=[SiH]/O; barrier 57.0 ± 0.5 kcal/mol; ΔE 19.1 ± 0.5 kcal/mol  ([1,3] hydrogen shift)
4. O[SiH2]C1C=NCN1; barrier 81.2 ± 0.6 kcal/mol; ΔE -20.1 ± 0.5 kcal/mol

---

NS[C@@]1(Cl)CN[C@@H](S)C1
1. NS[C@@]1(Cl)C[NH2+][C@@H]([S-])C1; barrier 28.3 ± 0.6 kcal/mol; ΔE 18.2 ± 0.6 kcal/mol  ([1,3] hydrogen shift)
2. CC(Cl)(CNC=S)SN; barrier 80.3 ± 0.6 kcal/mol; ΔE -3.4 ± 0.6 kcal/mol

---

CCN/C(SC)=C(/C)CC
1. CCN=C=C(C)CC.CS; barrier 60.7 ± 0.7 kcal/mol; ΔE 26.7 ± 0.7 kcal/mol  (loss of methanethiol)

---

CON(C=C=NN)CC(C)N
1. CON(/C=C/[N-]N)CC(C)=[NH2+]; barrier 37.5 ± 2.2 kcal/mol; ΔE 27.5 ± 2.1 kcal/mol  ([1,5] hydrogen shift)
2. CON(CC#[N+][NH-])CC(C)N; barrier 60.9 ± 0.8 kcal/mol; ΔE 8.0 ± 0.8 kcal/mol  ([1,4] hydrogen shift)
3. CC(N)CN=C=C=NN.CO; barrier 69.4 ± 0.8 kcal/mol; ΔE -8.0 ± 0.8 kcal/mol  (loss of methanol)
4. C=CCN(C=C=NN)OC.N; barrier 80.7 ± 0.8 kcal/mol; ΔE 19.8 ± 0.8 kcal/mol  (loss of ammonia)

---

C/C(=C\Br)NN.CC1C=NN1
1. C/C(=N/N)[C@@H](Br)[C@@H]1NN[C@@H]1C; barrier 27.1 ± 0.8 kcal/mol; ΔE -29.9 ± 0.8 kcal/mol  (addition)
2. C/C(=N/N)[C@@H](Br)N1C[C@@H](C)N1; barrier 32.2 ± 0.8 kcal/mol; ΔE -30.0 ± 0.8 kcal/mol  (addition)
3. C[C@@H]1N=N[C@H]1[C@@](C)(CBr)NN; barrier 36.3 ± 0.8 kcal/mol; ΔE -25.1 ± 0.8 kcal/mol  (addition)

---

C/C=N\CNCC
1. C=C[N-]C[NH2+]CC; barrier 39.6 ± 0.5 kcal/mol; ΔE 37.2 ± 0.6 kcal/mol  ([1,5] hydrogen shift)
2. C=NCC.CC=N; barrier 51.2 ± 0.5 kcal/mol; ΔE 12.8 ± 0.5 kcal/mol
3. C/C=N\CN.C=C; barrier 70.2 ± 0.5 kcal/mol; ΔE 18.7 ± 0.5 kcal/mol  (loss of ethylene)
4. C[C@@H]1NCN[C@@H]1C; barrier 91.2 ± 0.5 kcal/mol; ΔE -14.5 ± 0.5 kcal/mol

---

CCN(N)C=S
1. C=C.N/N=C/S; barrier 58.5 ± 0.4 kcal/mol; ΔE 33.7 ± 0.4 kcal/mol  (loss of ethylene)
2. CCS/C=N/N; barrier 67.5 ± 0.5 kcal/mol; ΔE 6.2 ± 0.4 kcal/mol  ([1,3] shift of a group)
3. C/C=N\N.C=S; barrier 74.2 ± 0.4 kcal/mol; ΔE 33.3 ± 0.4 kcal/mol
4. C/C=N/C=S.N; barrier 74.4 ± 0.4 kcal/mol; ΔE 5.7 ± 0.4 kcal/mol  (loss of ammonia)
5. C=C.NNC=S; barrier 88.0 ± 0.5 kcal/mol; ΔE 24.7 ± 0.4 kcal/mol  (loss of ethylene)

---

S=C1CNC(S)C1
1. S=C1C[NH2+]C([S-])C1; barrier 31.8 ± 0.5 kcal/mol; ΔE 21.0 ± 0.5 kcal/mol  ([1,3] hydrogen shift)
2. SC1=CNC(S)C1; barrier 64.6 ± 0.5 kcal/mol; ΔE -0.1 ± 0.5 kcal/mol  ([1,3] hydrogen shift)
3. SC1=CC(S)NC1; barrier 65.5 ± 0.5 kcal/mol; ΔE 2.5 ± 0.5 kcal/mol  ([1,3] hydrogen shift)
4. S[C@@H]1C[C@@]2(S)CN12; barrier 71.2 ± 0.5 kcal/mol; ΔE 33.3 ± 0.5 kcal/mol

---

C/C(Br)=C\F.CPC(C)N
1. C/C(Br)=C\P(C)C(C)N.F; barrier 71.3 ± 0.7 kcal/mol; ΔE -20.4 ± 0.7 kcal/mol

---

O=C1CCC1CCO
1. O[C@@]12CC[C@@H]1CCO2; barrier 42.2 ± 0.3 kcal/mol; ΔE -1.8 ± 0.3 kcal/mol
2. C=C=O.C=CCCO; barrier 52.5 ± 0.3 kcal/mol; ΔE 27.0 ± 0.3 kcal/mol  (retro-[2+2] cycloaddition)
3. CCC1CCOC1=O; barrier 64.0 ± 0.3 kcal/mol; ΔE -29.3 ± 0.3 kcal/mol
4. C=CC1CCC1=O.O; barrier 70.4 ± 0.3 kcal/mol; ΔE 14.6 ± 0.3 kcal/mol  (loss of water)
5. O=C1CCCCCO1; barrier 71.2 ± 0.3 kcal/mol; ΔE -25.1 ± 0.3 kcal/mol
6. OCCC1=C(O)CC1; barrier 77.5 ± 0.3 kcal/mol; ΔE 13.4 ± 0.3 kcal/mol
7. O=C=CCCCCO; barrier 83.5 ± 0.3 kcal/mol; ΔE 6.0 ± 0.3 kcal/mol
8. OCCC1CC=C1O; barrier 84.0 ± 0.3 kcal/mol; ΔE 13.1 ± 0.3 kcal/mol
9. C=O.CC1CCC1=O; barrier 97.8 ± 0.3 kcal/mol; ΔE 20.7 ± 0.3 kcal/mol  (loss of formaldehyde)

---

C[C@]12C[C@H](C1)NC2=O
1. C[C@]12C[C@H](C1)N=C2O; barrier 59.0 ± 0.6 kcal/mol; ΔE 15.3 ± 0.6 kcal/mol  ([1,3] hydrogen shift)
2. CC1(C(N)=O)C=CC1; barrier 81.7 ± 0.6 kcal/mol; ΔE 3.6 ± 0.6 kcal/mol
3. CC1(C)CC=NC1=O; barrier 94.3 ± 0.6 kcal/mol; ΔE -13.9 ± 0.6 kcal/mol

---

C=C=C1C[C@@H](O)[C@H]1C
1. C=C/C(=C\C)CC=O; barrier 44.6 ± 0.3 kcal/mol; ΔE -26.4 ± 0.3 kcal/mol
2. C=CC(=C)C(C)C=O; barrier 46.9 ± 0.3 kcal/mol; ΔE -27.0 ± 0.3 kcal/mol
3. C=CC(O)CC#CC; barrier 47.9 ± 0.3 kcal/mol; ΔE -5.8 ± 0.3 kcal/mol
4. C=C=C(C)C(C)C=O; barrier 76.1 ± 0.3 kcal/mol; ΔE -15.3 ± 0.3 kcal/mol
5. C=C=C(CC)CC=O; barrier 76.5 ± 0.4 kcal/mol; ΔE -13.7 ± 0.3 kcal/mol